Loss of formic acid, calculated barrier and reaction energy (gas phase, no zero-point energy; products apart; closed-shell steps only; from a machine-learned potential)

(barrier, reaction energy; kcal/mol)
- C=CCOC(O)OC → C=CCOC.O=CO: 74.8 ± 0.3, +0.7 ± 0.3
- COC(C)(OC=O)SC → C=C(OC)SC.O=CO: 28.2 ± 0.6, +14.6 ± 0.6
- C=NCC(CC)(CS)OC=O → C=NC/C(=C/C)CS.O=CO: 56.7 ± 0.8, +16.6 ± 0.8
- C=NCC(CC)(CS)OC=O → C=NC/C(=C\S)CC.O=CO: 48.5 ± 0.8, +15.7 ± 0.8
- N=NCCOC=O → C=CN=N.O=CO: 52.6 ± 0.5, +11.7 ± 0.5
- CC(CO)C(O)O → CCCO.O=CO: 83.3 ± 0.3, +3.7 ± 0.3